Calculated barriers for different R in [R]COP(=O)(O)OC (gas phase, no zero-point energy; closed-shell steps only; lowest routes found; ±0.7 kcal/mol)

R = chloro: COP(=O)(O)OCCl → OP1(O)(OCCl)CO1

R,barrier / kcal/mol,reaction energy / kcal/mol
trimethylsilyl,66.3,48.0
isopropenyl,66.8,49.2
ethynyl,67.7,47.9
cyanomethyl,68.9,44.3
trifluoromethyl,69.0,48.2
fluoromethyl,69.2,45.6
chloro,70.6,44.6
mercapto,71.0,46.8
dihydroxyboryl,73.4,53.4